Calculated reaction energies (electronic energies, gas phase; reactants and products apart; ±0.6 kcal/mol)

{
  "reactant": "CC(=S)CN.Oc1ncc[nH]1",
  "reactions_kcal_mol": [
    {
      "product": "C/C(S)=C\\N.OC1=NCC=N1",
      "reaction_energy": 8.9
    },
    {
      "product": "CC(S)(CN)n1ccnc1O",
      "reaction_energy": -17.3,
      "type": "addition"
    },
    {
      "product": "C[C@@H](CN)S[C@H]1C=NC(O)=N1",
      "reaction_energy": -7.8,
      "type": "addition"
    }
  ]
}

{
  "reactant": "CC[C@@H](NC)[C@@H](N)N=O",
  "reactions_kcal_mol": [
    {
      "product": "CC/C(=[NH+]/C)C(N)N[O-]",
      "reaction_energy": 20.5,
      "type": "[1,3] hydrogen shift"
    },
    {
      "product": "CCC(NC)/C(N)=N\\O",
      "reaction_energy": -22.0,
      "type": "[1,3] hydrogen shift"
    }
  ]
}

{
  "reactant": "CC/C(N)=C(\\C)C=N",
  "reactions_kcal_mol": [
    {
      "product": "CCC(=N)/C(C)=C\\N",
      "reaction_energy": -0.4,
      "type": "[1,5] hydrogen shift"
    },
    {
      "product": "CCC1(N)NC=C1C",
      "reaction_energy": 23.1,
      "type": "ring closure (ring of 4)"
    },
    {
      "product": "CCC(=N)C(C)C=N",
      "reaction_energy": 6.6,
      "type": "[1,3] hydrogen shift"
    }
  ]
}